Partners for N=C=NCO: lowest calculated barriers found (gas phase, no zero-point energy; reactants and products apart; closed-shell steps only)

- hydrogen chloride → N/C(Cl)=N/CO (barrier 4 ± 1 kcal/mol, reaction energy -18 ± 1 kcal/mol)
- furan → N#CN(CO)C1CC=CO1 (barrier 36 ± 1 kcal/mol, reaction energy -10 ± 1 kcal/mol)
- phosphine → OC/N=C/NP (barrier 57 ± 2 kcal/mol, reaction energy -25 ± 1 kcal/mol)
- silane → N=CN([SiH3])CO (barrier 41 ± 1 kcal/mol, reaction energy -43 ± 1 kcal/mol)
- acetic acid → CC(O)(O)N=C=NCO (barrier 44 ± 1 kcal/mol, reaction energy +4 ± 1 kcal/mol)
- methylamine → C=O.CN.N#CN (barrier 11 ± 1 kcal/mol, reaction energy +12 ± 1 kcal/mol)